Computed reactions, easiest found (electronic energies, gas phase; products apart; closed-shell steps only)

product, reaction energy, barrier (kcal/mol)

**C=C(Cl)C#C/C(C)=C\S**
C=C(Cl)C=C=C(C)C=S	-2.7 ± 0.7	30.4 ± 0.6  ([1,5] hydrogen shift)

---

**S/C=C(\Cl)CCCl**
C=C/C(Cl)=C/S.Cl	15.6 ± 0.5	62.4 ± 0.5  (loss of hydrogen chloride)
S[C]C(Cl)CCCl	43.9 ± 0.5	63.6 ± 0.5  ([1,2] hydrogen shift)
Cl.S=C=CCCCl	20.5 ± 0.5	66.6 ± 0.5  (loss of hydrogen chloride)
Cl.SC=C=CCCl	33.6 ± 0.5	68.0 ± 0.5  (loss of hydrogen chloride)
SC1CCC1(Cl)Cl	6.0 ± 0.5	78.1 ± 2.1
S[C@H]1[C@@H](Cl)[C@H]1CCl	13.4 ± 0.5	80.8 ± 0.5